Easiest reactions found, calculated (electronic energies, gas phase; reactants and products apart; closed-shell steps only; machine-learned potential)

reactant: CC(C)(C)/[O+]=C/C=N
product: CC(C)=[O+]C(C)C=N
barrier: 241 ± 2 kJ/mol
reaction energy: -62 ± 2 kJ/mol

---

reactant: COC1=C(O)SC1
product: C=C(OC)C(O)=S
barrier: 103 ± 2 kJ/mol
reaction energy: -74 ± 2 kJ/mol

reactant: COC1=C(O)SC1
product: CC1(O)SCC1=O
barrier: 195 ± 9 kJ/mol
reaction energy: -127 ± 2 kJ/mol

reactant: COC1=C(O)SC1
product: COC(=C=O)CS
barrier: 277 ± 2 kJ/mol
reaction energy: 20 ± 2 kJ/mol

---

reactant: OC1=CON1.S=C1N2CC12S
product: O=C1NO[C@H]1[C@@]1(S)N2C[C@]21S
barrier: 29 ± 3 kJ/mol
reaction energy: -184 ± 3 kJ/mol

---

reactant: C=C(O)OC(=C=C=O)CC
product: C=C=O.CCC(=O)C=C=O
barrier: 43 ± 2 kJ/mol
reaction energy: -43 ± 2 kJ/mol

reactant: C=C(O)OC(=C=C=O)CC
product: CCC#CC(=O)CC(=O)O
barrier: 97 ± 2 kJ/mol
reaction energy: -109 ± 2 kJ/mol

reactant: C=C(O)OC(=C=C=O)CC
product: C=C(O)C(=C=O)C(=O)CC
barrier: 182 ± 2 kJ/mol
reaction energy: -124 ± 2 kJ/mol

---

reactant: C[C@@H](CO[SiH3])[C@H](C)S
product: C=C(C)C(C)S.O[SiH3]
barrier: 283 ± 2 kJ/mol
reaction energy: 42 ± 2 kJ/mol

reactant: C[C@@H](CO[SiH3])[C@H](C)S
product: CC=S.CCCO[SiH3]
barrier: 335 ± 2 kJ/mol
reaction energy: 90 ± 2 kJ/mol

---

reactant: CCCC(=S)CC
product: C=C.C=C(S)CC
barrier: 216 ± 2 kJ/mol
reaction energy: 125 ± 2 kJ/mol

reactant: CCCC(=S)CC
product: CC/C=C(/S)CC
barrier: 240 ± 2 kJ/mol
reaction energy: 16 ± 2 kJ/mol

reactant: CCCC(=S)CC
product: C/C=C(/S)CCC
barrier: 242 ± 2 kJ/mol
reaction energy: 13 ± 2 kJ/mol

reactant: CCCC(=S)CC
product: CC/C=C(\S)CC
barrier: 259 ± 2 kJ/mol
reaction energy: 9 ± 2 kJ/mol

reactant: CCCC(=S)CC
product: CCCC1(S)CC1
barrier: 284 ± 9 kJ/mol
reaction energy: 44 ± 2 kJ/mol

---

reactant: C[BH2-][NH+](C(C)=O)C(C)Cl
product: C[BH2-]/[N+](=C/C)C(C)=O.Cl
barrier: 186 ± 3 kJ/mol
reaction energy: 59 ± 3 kJ/mol

reactant: C[BH2-][NH+](C(C)=O)C(C)Cl
product: C[BH2-]/[N+](=C(/C)O)C(C)Cl
barrier: 220 ± 3 kJ/mol
reaction energy: -17 ± 3 kJ/mol

reactant: C[BH2-][NH+](C(C)=O)C(C)Cl
product: C[BH-]1[NH+](C(C)Cl)C1(C)O
barrier: 252 ± 3 kJ/mol
reaction energy: 8 ± 3 kJ/mol

reactant: C[BH2-][NH+](C(C)=O)C(C)Cl
product: C=C(O)[NH+]([BH2-]C)C(C)Cl
barrier: 328 ± 3 kJ/mol
reaction energy: 70 ± 3 kJ/mol

reactant: C[BH2-][NH+](C(C)=O)C(C)Cl
product: C.C[BH2-]N(C#[O+])C(C)Cl
barrier: 374 ± 3 kJ/mol
reaction energy: 87 ± 3 kJ/mol

---

reactant: C[C@H](F)C1=C[C@H](O)C1
product: C=C(/C=C/O)C(C)F
barrier: 112 ± 2 kJ/mol
reaction energy: -46 ± 2 kJ/mol

reactant: C[C@H](F)C1=C[C@H](O)C1
product: C=C(/C=C\O)C(C)F
barrier: 177 ± 3 kJ/mol
reaction energy: -57 ± 2 kJ/mol

reactant: C[C@H](F)C1=C[C@H](O)C1
product: C/C=C1\C=C(O)C1.F
barrier: 298 ± 3 kJ/mol
reaction energy: 32 ± 2 kJ/mol

reactant: C[C@H](F)C1=C[C@H](O)C1
product: C=C(CC=O)C(C)F
barrier: 311 ± 2 kJ/mol
reaction energy: -67 ± 2 kJ/mol

reactant: C[C@H](F)C1=C[C@H](O)C1
product: C/C(=C\C=O)C(C)F
barrier: 321 ± 2 kJ/mol
reaction energy: -81 ± 2 kJ/mol

reactant: C[C@H](F)C1=C[C@H](O)C1
product: C[C@H](F)[C@@H]1C[C@H]2O[C@@H]12
barrier: 331 ± 2 kJ/mol
reaction energy: 54 ± 2 kJ/mol